Calculated reactions, lowest barriers found (electronic energies, gas phase; relative to the pair in contact; ±0.3 kcal/mol)

# CC#[O+].O/C=C\CO

| product | reaction energy (kcal/mol) | barrier (kcal/mol) | kind |
|---|---|---|---|
| C=C=[O+]C(CO)CO | 27.2 | 42.2 | addition |